Calculated reactions, lowest barriers found (electronic energies, gas phase; relative to the pair in contact; products in contact; closed-shell steps only; machine-learned potential)

**CC/C=C/O.[N-]=[N+]=[N-]**
  CC[C@@H]1[N-]N=N[C@H]1O   Ea = 40.2 ± 0.6 kcal/mol, reaction energy 4.7 ± 0.6 kcal/mol  ([3+2] cycloaddition)
  CC[C@@H]1[N-][C@H]1O.N#N   Ea = 61.8 ± 2.1 kcal/mol, reaction energy 1.0 ± 0.6 kcal/mol
  CC/C=C/O[NH-].N#N   Ea = 62.7 ± 0.6 kcal/mol, reaction energy 33.9 ± 0.6 kcal/mol
  C=C.C=CO.[N-]=[N+]=[N-]   Ea = 97.1 ± 0.6 kcal/mol, reaction energy 36.5 ± 0.6 kcal/mol  (loss of ethylene)

---

**O/C=C\c1ccccc1.[N-]=[N+]=[N-]**
  O[C@@H]1[N-]N=N[C@@H]1c1ccccc1   Ea = 40.4 ± 0.9 kcal/mol, reaction energy 11.9 ± 0.9 kcal/mol  ([3+2] cycloaddition)

---

**CP(C)/C=C\O.[N-]=[N+]=[N-]**
  CN=[N+]=[N-].C[P-]/C=C\O   Ea = 55.2 ± 0.7 kcal/mol, reaction energy 34.6 ± 0.6 kcal/mol  (substitution at carbon)

---

**CP(C)/C=C\O.[Br-]**
  CBr.C[P-]/C=C\O   Ea = 60.1 ± 0.5 kcal/mol, reaction energy 49.0 ± 0.5 kcal/mol  (substitution at carbon)